Isomers, calculated energies in kcal/mol (electronic energies, gas phase; best shapes found; ±0.6 kcal/mol)

| isomer | energy |
|---|---|
| C/C=C/C#CCN | 0.0 |
| C=CC=C=CCN | 1.9 |
| CCC=C=C=CN | 5.5 |
| C/C=C/C=C1\CN1 | 7.0 |
| CC1CC#CCN1 | 23.3 |
| CC=C=C=[C-]C[NH3+] | 67.5 |

| isomer | energy |
|---|---|
| CSC1N=C(C)C1=O | 0.0 |
| C/C(C=O)=N/C1CS1 | 2.7 |
| CS/C=N/C(C)=C=O | 3.7 |
| C[S+]=C=N/C(C)=C/[O-] | 15.0 |

| isomer | energy |
|---|---|
| NN1C=CC(CO)[SiH2]1 | 0.0 |
| NN1C[C@@H]2OC[C@@H]2[SiH2]1 | 12.0 |
| N=[N+]1[CH-]CC(CO)[SiH2]1 | 16.2 |
| [NH3+]N1[C-]=CC(CO)[SiH2]1 | 69.7 |

| isomer | energy |
|---|---|
| CCC(=O)C(C)NC#N | 0.0 |
| CCC(=O)C1CN[C]N1 | 20.9 |
| CC[C@@]1(O)[C@H](C)N1C#N | 21.4 |